Computed reactions, easiest found (gas phase, electronic energies)

Start: CN1CCSC1(C)N
- CC(=N)N(C)CCS: energy change 0.18 ± 0.03 eV, barrier 1.54 ± 0.03 eV
- C=C(N)SCCNC: energy change 0.73 ± 0.02 eV, barrier 2.95 ± 0.02 eV
- CNCCSC(C)=N: energy change 0.38 ± 0.02 eV, barrier 3.16 ± 0.02 eV
- CSCC/N=C(\C)N: energy change -0.04 ± 0.02 eV, barrier 3.30 ± 0.03 eV
- C=CN(C)C(C)(N)S: energy change 0.66 ± 0.03 eV, barrier 3.70 ± 0.09 eV